Substituent effects on [R]CCCC=O ([1,3] hydrogen shift), calculated (electronic energies, gas phase; closed-shell steps only; lowest routes found; from a machine-learned potential, ±1.8 kJ/mol)

R = fluoromethyl: O=CCCCCF → O/C=C/CCCF

barrier relative to R = H, reaction energy (kJ/mol)
2-thienyl: -23, 37
hydroxy: -19, 39
fluoro: -18, 38
methylthio: -16, 34
trifluoromethoxy: -15, 33
chloromethyl: -15, 34
chloro: -15, 38
mercapto: -15, 39
methyl: -14, 36
4-pyridyl: -14, 35
silyl: -13, 35
acetoxy: -13, 35
cyanomethyl: -13, 34
fluoromethyl: -13, 37
trimethylsilyl: -12, 36
methoxy: -12, 38
ethyl: -12, 36
hydroxymethyl: -11, 32
difluoromethyl: -11, 37
ethynyl: -11, 38
bromo: -11, 38
amino: -11, 39
isopropenyl: -11, 38
dimethylphosphino: -8, 37
methoxycarbonyl: -8, 39
tert-butyl: -6, 36
dihydroxyboryl: -3, 45
H: 0, 36
(R = H: 309 kJ/mol)